Lowest calculated barriers found (electronic energies, gas phase; relative to separate molecules; machine-learned potential)

Reactions of O/C=C/Br.Oc1ccccc1
- O=C1C=CC=C[C@H]1[C@H](O)CBr: barrier 33.1 ± 0.8 kcal/mol, ΔE -8.7 ± 0.8 kcal/mol
- O[C@H]1[C@@H]2C=C[C@@](O)(C=C2)[C@@H]1Br: barrier 35.5 ± 0.8 kcal/mol, ΔE -0.8 ± 0.8 kcal/mol
- O=C[C@H](Br)[C@H]1C=CC=C(O)C1: barrier 39.2 ± 0.8 kcal/mol, ΔE -2.1 ± 0.8 kcal/mol
- O=C[C@H](Br)[C@@]1(O)C=CC=CC1: barrier 39.3 ± 0.8 kcal/mol, ΔE 1.5 ± 0.8 kcal/mol
- O=C[C@H](Br)[C@]1(O)C=CC=CC1: barrier 41.5 ± 0.8 kcal/mol, ΔE 0.8 ± 0.8 kcal/mol
- O=C[C@H](Br)[C@H]1CC=CC=C1O: barrier 43.0 ± 0.8 kcal/mol, ΔE -4.8 ± 0.8 kcal/mol
- O=C[C@H](Br)[C@@H]1C=CCC=C1O: barrier 56.1 ± 0.8 kcal/mol, ΔE -1.1 ± 0.8 kcal/mol

Reactions of CN(C)/C=C/O.Oc1ccccc1
- CN(C)[C@H](C=O)[C@@H]1C=CC=C(O)C1: barrier 39.8 ± 1.0 kcal/mol, ΔE 4.0 ± 0.9 kcal/mol

Reactions of CC(C)(C)/C=C/O.Oc1ccccc1
- CC(C)(C)[C@H](CO)[C@H]1C=CC=CC1=O: barrier 41.0 ± 0.6 kcal/mol, ΔE 0.2 ± 0.6 kcal/mol
- CC(C)(C)/C=C/OC1CC=CC=C1O: barrier 66.9 ± 0.6 kcal/mol, ΔE 16.4 ± 0.6 kcal/mol

Reactions of O/C=C\S.Oc1ccccc1
- O[C@H](C=S)[C@]1(O)C=CC=CC1: barrier 35.2 ± 0.8 kcal/mol, ΔE 11.1 ± 0.8 kcal/mol
- OC1=C[C@H]([C@H](O)C=S)CC=C1: barrier 35.3 ± 0.8 kcal/mol, ΔE 11.6 ± 0.8 kcal/mol
- OC1=CC[C@H]([C@H](O)C=S)C=C1: barrier 39.6 ± 0.8 kcal/mol, ΔE 12.8 ± 0.8 kcal/mol

Reactions of C[Si](C)(C)/C=C\O.Oc1ccccc1
- C[Si](C)(C)CC(O)Oc1ccccc1: barrier 41.3 ± 1.0 kcal/mol, ΔE -18.7 ± 1.0 kcal/mol
- C[Si](C)(C)C(CO)Oc1ccccc1: barrier 56.6 ± 1.0 kcal/mol, ΔE -6.3 ± 1.0 kcal/mol

Reactions of O=C/C=C\O.Oc1ccccc1
- O=CC[C@H](O)[C@@H]1C=CC=CC1=O: barrier 25.3 ± 0.5 kcal/mol, ΔE -4.3 ± 0.5 kcal/mol
- O=C1C=CC=C[C@H]1[C@H](O)/C=C\O: barrier 25.9 ± 0.5 kcal/mol, ΔE 5.5 ± 0.5 kcal/mol
- O=C[C@H]1[C@@H](O)[C@@H]2C=C[C@H]1C(O)=C2: barrier 30.8 ± 0.6 kcal/mol, ΔE 5.8 ± 0.5 kcal/mol
- O=CC[C@H](O)[C@H]1C=CC=CC1=O: barrier 36.4 ± 0.5 kcal/mol, ΔE -3.6 ± 0.5 kcal/mol
- OC1=C[C@H]2[C@H](O)C=CO[C@H]2C=C1: barrier 48.6 ± 0.5 kcal/mol, ΔE 8.6 ± 0.5 kcal/mol
- O=C/C=C\OC1C=CC(O)=CC1: barrier 56.6 ± 0.5 kcal/mol, ΔE 18.3 ± 0.5 kcal/mol

Reactions of CS/C=C/O.Oc1ccccc1
- CSC[C@H](O)[C@H]1C=CC=CC1=O: barrier 30.9 ± 0.8 kcal/mol, ΔE -5.3 ± 0.8 kcal/mol
- CS[C@H](CO)[C@H]1C=CC=CC1=O: barrier 36.9 ± 0.8 kcal/mol, ΔE -3.6 ± 0.8 kcal/mol
- CS[C@H]1[C@H](O)[C@@H]2C=C[C@@]1(O)C=C2: barrier 37.0 ± 0.8 kcal/mol, ΔE 4.5 ± 0.8 kcal/mol
- CS[C@H](C=O)[C@@]1(O)C=CC=CC1: barrier 42.1 ± 0.8 kcal/mol, ΔE 2.9 ± 0.8 kcal/mol
- CS[C@H](C=O)[C@H]1C=C(O)C=CC1: barrier 43.7 ± 0.8 kcal/mol, ΔE 2.9 ± 0.8 kcal/mol
- CS[C@H](C=O)[C@@H]1C=CC=C[C@H]1O: barrier 51.6 ± 0.9 kcal/mol, ΔE 5.5 ± 0.8 kcal/mol
- CS[C@H](C=O)[C@H]1C=CCC=C1O: barrier 57.2 ± 0.9 kcal/mol, ΔE -0.8 ± 0.8 kcal/mol
- CS/C=C/OC1CC=CC=C1O: barrier 64.0 ± 0.8 kcal/mol, ΔE 17.2 ± 0.8 kcal/mol

Reactions of C=P.O/C=C\C1CC1
- CPC(C=O)C1CC1: barrier 11.2 ± 0.6 kcal/mol, ΔE -35.6 ± 0.6 kcal/mol
- O=CC(CP)C1CC1: barrier 17.5 ± 0.6 kcal/mol, ΔE -30.6 ± 0.6 kcal/mol
- CPC(O)C=C1CC1: barrier 28.2 ± 0.6 kcal/mol, ΔE -14.1 ± 0.6 kcal/mol
- PCO/C=C\C1CC1: barrier 41.8 ± 0.6 kcal/mol, ΔE -11.7 ± 0.6 kcal/mol

Reactions of C=P.CC(C)(C)/C=C\O
- CC(C)(C)C(C=O)CP: barrier 18.9 ± 0.6 kcal/mol, ΔE -33.0 ± 0.6 kcal/mol
- CPO/C=C\C(C)(C)C: barrier 29.0 ± 0.7 kcal/mol, ΔE -35.8 ± 0.6 kcal/mol
- CCPC(O)C=C(C)C: barrier 68.6 ± 0.6 kcal/mol, ΔE -25.5 ± 0.6 kcal/mol

Reactions of C=P.CC/C=C/O
- CCC(C=O)PC: barrier 6.3 ± 0.5 kcal/mol, ΔE -39.3 ± 0.5 kcal/mol
- CCC(C=O)CP: barrier 16.0 ± 0.5 kcal/mol, ΔE -32.4 ± 0.5 kcal/mol
- CC/C=C/OPC: barrier 28.7 ± 0.5 kcal/mol, ΔE -34.2 ± 0.5 kcal/mol

Reactions of C=P.O/C=C/c1ccncc1
- O[C@H]1C=C2C=CN=C[C@H]2CP1: barrier 15.1 ± 0.8 kcal/mol, ΔE -12.7 ± 0.8 kcal/mol
- O=CC(CP)c1ccncc1: barrier 17.6 ± 0.8 kcal/mol, ΔE -28.7 ± 0.8 kcal/mol

Reactions of C=P.CC#C/C=C\O
- CC#CC(C=O)PC: barrier 13.8 ± 0.6 kcal/mol, ΔE -31.1 ± 0.6 kcal/mol
- C=C=C(/C=C\O)PC: barrier 20.4 ± 0.6 kcal/mol, ΔE -26.4 ± 0.6 kcal/mol
- CC#CC(C=O)CP: barrier 23.0 ± 0.6 kcal/mol, ΔE -25.4 ± 0.6 kcal/mol
- CC1=C=CC(O)PC1: barrier 23.3 ± 0.6 kcal/mol, ΔE -17.6 ± 0.6 kcal/mol
- CC(=C=C=CO)CP: barrier 27.1 ± 0.6 kcal/mol, ΔE -10.3 ± 0.6 kcal/mol
- CC#C/C=C\OPC: barrier 31.5 ± 0.6 kcal/mol, ΔE -30.6 ± 0.6 kcal/mol